Easiest reactions found, calculated (electronic energies, gas phase; products apart; ±0.6 kcal/mol)

{"reactant": "C[C@@]1(Cl)C[C@](N)(O)C1", "reactions_kcal_mol": [{"product": "C=C(C)CC(=N)O.Cl", "barrier": 48, "reaction_energy": 3, "type": "loss of hydrogen chloride"}, {"product": "CC(C)(Cl)CC(N)=O", "barrier": 57, "reaction_energy": -29}, {"product": "CC1(Cl)CC(=N)C1.O", "barrier": 60, "reaction_energy": 15, "type": "loss of water"}]}